Loss of carbon monoxide: 5 computed examples (electronic energies, gas phase; products apart; closed-shell steps only; ±0.5 kcal/mol)

(barrier, reaction energy; kcal/mol)
CC1(O)CSSC1=O>>CC(=O)CSS.[C-]#[O+]  48.7  15.5
O=C=C=[N+]=C=C[O-]>>[C-]#[N+]C=C=O.[C-]#[O+]  32.2  -23.6
CC(O)OC#COC=O>>CC(O)OC#CO.[C-]#[O+]  58.5  6.8
CN1NC1=C=O>>CN=C=N.[C-]#[O+]  20.4  -66.7
N#CC(F)C=O>>N=C=CF.[C-]#[O+]  53.5  25.2